Calculated reactions, lowest barriers found (gas phase, no zero-point energy; relative to the pair in contact; products in contact; ±0.7 kcal/mol)

**CC(=O)[O-].O=S(=O)(Cl)Cc1ccc(F)cc1**

| product | reaction energy (kcal/mol) | barrier (kcal/mol) | kind |
|---|---|---|---|
| CC(=O)O.O=S([O-])(Cl)=Cc1ccc(F)cc1 | -0.6 | 4.7 | hydrogen transfer between molecules |

**COCS(=O)(=O)Cl.[C-]#N**

| product | reaction energy (kcal/mol) | barrier (kcal/mol) | kind |
|---|---|---|---|
| COCS(=O)(=O)C#N.[Cl-] | -6.5 | 8.3 | substitution at sulfur |
| C#N.COC=S(=O)([O-])Cl | 3.0 | 9.6 | hydrogen transfer between molecules |
| COCS(=O)Cl.N#C[O-] | -21.0 | 39.5 | substitution at oxygen |